Isomers, calculated energies in kcal/mol (electronic energies, gas phase; best shapes found; machine-learned potential, ±0.6 kcal/mol)

isomer,energy
C=NC(=C)C(C)CF,0.0
CC(CF)C1=NCC1,1.2
C/C(CF)=C1\CCN1,4.7
CCN=C=C(C)CF,5.0

isomer,energy
NC1=C(/N=C/Cl)CCNN1S,0.0
N=C1/C(=N\CCl)CCNN1S,3.6
NC1=C(/N=C/Cl)CC[NH2+]N1[S-],16.9